Lowest calculated barriers found (gas phase, no zero-point energy; products apart; closed-shell steps only; machine-learned potential, ±0.6 kcal/mol)

# NC1CNCOC1

| product | barrier (kcal/mol) | reaction energy (kcal/mol) | kind |
|---|---|---|---|
| C=NCC(N)CO | 61.4 | 7.1 |  |
| C1=COCNC1.N | 74.2 | 9.8 | loss of ammonia |
| NCC1CNCO1 | 80.2 | 0.6 |  |
| C=C(N)CNCO | 86.0 | 2.6 |  |
| CNCOCC=N | 105.6 | 15.7 |  |


# CCN(C)C(C)(C)CCCO

| product | barrier (kcal/mol) | reaction energy (kcal/mol) | kind |
|---|---|---|---|
| C=O.CCN(C)C(C)(C)CC | 93.2 | 18.5 | loss of formaldehyde |


# CN(N)C(C)(C)C#CN

| product | barrier (kcal/mol) | reaction energy (kcal/mol) | kind |
|---|---|---|---|
| C=C(C)C#CN.CNN | 72.5 | 20.4 |  |
| CN(N)C(C)(C)C=C=N | 73.8 | -11.7 |  |


# C=C([C@H](O)CC)[C@@H](O)CN

| product | barrier (kcal/mol) | reaction energy (kcal/mol) | kind |
|---|---|---|---|
| C=N.CCC(O)/C(C)=C/O | 54.1 | 19.7 |  |
| C=CC(O)CC.NCC=O | 90.5 | 16.0 |  |
| C=CC(O)CN.CCC=O | 92.2 | 13.3 |  |
| C=C(C=O)C(O)CN.CC | 95.2 | 10.7 | loss of ethane |